Loss of hydrogen sulfide, calculated (electronic energies, gas phase; products apart; closed-shell steps only; ±0.6 kcal/mol)

reaction energy in kcal/mol
C[C@H](N)CC[C@@H](N)S → CC(N)CCC=N.S: 15.3
C=CC1(S)NOC(=C)C1=C → C=Cc1noc(=C)c1=C.S: -1.6
N=C=CC(S)Br → N#C/C=C/Br.S: -4.9
C=C(C)C(C)(Br)C(C)(S)S → C=C(C)C(C)(Br)C(C)=S.S: 11.6
CC(C)=C(N)C(C)S → C=C(C)/C(N)=C/C.S: 17.5
[SiH3]C1(S)CNCO1 → S.[SiH2]=C1CNCO1: 39.5
C=C=C([C@H](C)F)[C@H](C)S → C=C=C(C=C)C(C)F.S: 20.0
CC[C@H](S)C#C[C@@H](F)Br → CCC=C=C=C(F)Br.S: 28.1
CO[C@H](C)[C@H](S)[SiH2]O → CO/C(C)=C/[SiH2]O.S: 14.0
SCC1C=NCN1 → C=C1C=NCN1.S: 12.9
F[C@H](S)[C@H]1CC[C@@H]1Cl → F/C=C1/CCC1Cl.S: 27.5
C=C(C)[C@]1(N)O[C@]1(C)CCS → C=C[C@@]1(C)O[C@@]1(N)C(=C)C.S: 21.1